Lowest calculated barriers found (gas phase, electronic energies; products apart)

product, barrier, reaction energy (kcal/mol)

From NNCCC(=O)CS
NNCCC1(O)CS1	37.8 ± 0.6	9.3 ± 0.6
C=CNN.O=CCS	64.9 ± 0.6	24.6 ± 0.6
N.N=CCC(=O)CS	74.5 ± 0.6	-12.3 ± 0.6
C=S.NNCCC=O	76.5 ± 2.1	31.8 ± 0.6
CS.NNCC=C=O	88.6 ± 0.6	27.6 ± 0.6

From C=CCC[C@H](C)[C@@H](C)Cl
C=CCC/C(C)=C/C.Cl	54.6 ± 0.6	18.0 ± 0.6
C=C(C)C(C)Cl.C=CC	56.4 ± 0.6	21.0 ± 0.6
C=CCCC(C)C=C.Cl	57.7 ± 0.6	20.2 ± 0.6
C[C@H]1C=CCC[C@@H]1C.Cl	64.3 ± 0.6	-3.5 ± 0.6
C[C@H]1CC[C@@H](C)[C@]1(C)Cl	84.9 ± 0.7	-20.8 ± 0.6
CC(Cl)C1(C)CCCC1	100.5 ± 0.7	-17.6 ± 0.6

From N[C@H]1OC=C[C@H]1PO
[O-]P[NH2+]C1C=CCO1	40.5 ± 0.6	14.3 ± 0.6
N=CC(/C=C\O)PO	52.7 ± 0.6	9.1 ± 0.6

From C=CC/[S+]=C/C=[N+]([O-])[O-]
C=CC[S+]=C=CN([O-])O	39.7 ± 0.6	39.1 ± 0.6
C=CCS/C=C/ON=O	62.0 ± 0.6	3.4 ± 0.6